Isomers, calculated energies in kcal/mol (gas phase, no zero-point energy; best shapes found; ±0.8 kcal/mol)

| isomer | energy |
|---|---|
| C#CCCC(C=O)OC(F)(F)F | 0 |
| FC(F)(F)OC1CC=C=COC1 | 13 |
| O[C@H]1C=C=CC[C@H]1OC(F)(F)F | 17 |